Calculated start, saddle point and product (gas phase, electronic energies; from a machine-learned potential, ±4 kJ/mol)

S=C(Cc1ccc(Cl)cc1)OCCl → C=O.Cl.S=C=Cc1ccc(Cl)cc1

21
reactant, positions in Å
C 0.51 -0.00 1.58
C -0.87 -0.18 2.17
S -1.52 0.84 3.25
O -1.62 -1.22 1.74
C -1.08 -2.20 0.90
C 0.47 0.47 0.14
C 1.37 -0.05 -0.79
C 1.37 0.39 -2.11
C 0.45 1.35 -2.50
Cl 0.43 1.89 -4.15
C -0.45 1.89 -1.60
C -0.44 1.45 -0.28
Cl -0.07 -3.37 1.80
H 1.06 -0.94 1.64
H 1.02 0.73 2.20
H -0.47 -1.79 0.11
H -1.92 -2.75 0.50
H 2.08 -0.80 -0.48
H 2.06 -0.02 -2.83
H -1.16 2.64 -1.92
H -1.14 1.86 0.43

21
transition state, 227 kJ/mol above the reactant
C 0.50 0.07 1.67
C -0.68 0.29 2.42
S -1.62 0.69 3.54
O -1.91 -1.16 1.37
C -1.49 -1.99 0.55
C 0.47 0.51 0.22
C 1.36 -0.10 -0.66
C 1.40 0.28 -1.99
C 0.52 1.26 -2.44
Cl 0.55 1.73 -4.11
C -0.39 1.86 -1.58
C -0.41 1.48 -0.25
Cl 0.67 -3.00 1.38
H 0.65 -1.07 1.69
H 1.33 0.52 2.22
H -0.87 -1.69 -0.29
H -1.90 -3.00 0.54
H 2.01 -0.89 -0.30
H 2.09 -0.18 -2.68
H -1.07 2.61 -1.96
H -1.12 1.95 0.42

21
product, +117 kJ/mol relative to the reactant
C 0.82 0.36 1.89
C -0.18 0.52 2.75
S -1.35 0.68 3.74
O -2.50 -0.82 0.66
C -2.07 -1.55 -0.20
C 0.71 0.63 0.45
C 1.70 0.14 -0.41
C 1.62 0.34 -1.78
C 0.54 1.04 -2.29
Cl 0.42 1.30 -4.00
C -0.45 1.55 -1.46
C -0.36 1.35 -0.09
Cl 0.40 -3.09 1.42
H 0.25 -1.86 1.76
H 1.77 0.03 2.29
H -1.26 -1.25 -0.87
H -2.48 -2.57 -0.34
H 2.53 -0.43 0.00
H 2.38 -0.05 -2.44
H -1.28 2.10 -1.88
H -1.13 1.73 0.56

Bond lengths, start to saddle to product (Å; atoms in order): C1–H14 1.09, 1.15, 2.30; C2–O4 1.35, 2.17, 3.40; C5–Cl13 1.78, 2.52, 3.33; Cl13–H14 2.69, 1.95, 1.29